Calculated start, saddle point and product (gas phase, electronic energies; from a machine-learned potential, ±3 kJ/mol)

CC=C=C=C(OC(=N)Cl)SC → C/C=C(\C#CSC)NC(=O)Cl ([3,3] sigmatropic shift)

19
reactant, positions in Å
C -3.562 0.869 -1.243
C -2.845 0.107 -0.171
C -1.538 -0.065 -0.139
C -0.288 -0.249 -0.063
C 1.024 -0.359 -0.161
O 1.890 -0.928 0.772
C 1.443 -1.479 1.909
N 0.249 -1.701 2.210
Cl 2.833 -1.851 2.898
S 1.882 0.133 -1.601
C 3.226 1.101 -0.878
H -2.868 1.227 -1.998
H -4.312 0.242 -1.726
H -4.082 1.726 -0.813
H -3.432 -0.322 0.633
H 0.177 -2.126 3.126
H 2.842 2.002 -0.407
H 3.783 0.503 -0.164
H 3.875 1.370 -1.708

19
transition state, 97 kJ/mol above the reactant
C -3.501 0.414 -0.381
C -2.459 -0.244 0.469
C -1.171 -0.228 0.141
C -0.280 0.190 -0.776
C 1.008 -0.065 -0.805
O 1.700 -0.821 0.308
C 1.037 -1.143 1.369
N -0.231 -1.158 1.500
Cl 2.089 -1.587 2.688
S 2.175 0.232 -2.051
C 3.448 1.118 -1.124
H -3.045 0.876 -1.251
H -4.238 -0.317 -0.713
H -4.031 1.178 0.189
H -2.773 -0.756 1.368
H -0.558 -1.373 2.433
H 3.040 2.034 -0.706
H 3.861 0.490 -0.341
H 4.228 1.362 -1.841

19
product, -150 kJ/mol relative to the reactant
C -3.091 0.047 -0.394
C -2.202 -0.390 0.719
C -0.859 -0.331 0.691
C -0.116 0.140 -0.424
C 0.506 0.526 -1.391
O 2.067 -0.569 1.198
C 1.205 -0.838 1.972
N -0.137 -0.762 1.833
Cl 1.588 -1.446 3.614
S 1.464 1.038 -2.669
C 3.067 1.030 -1.828
H -2.514 0.444 -1.225
H -3.693 -0.786 -0.760
H -3.783 0.818 -0.054
H -2.670 -0.782 1.614
H -0.681 -1.045 2.627
H 3.066 1.754 -1.021
H 3.279 0.039 -1.444
H 3.801 1.310 -2.582

Changing bonds at start, saddle and product (Å; atoms numbered as listed): C5-O6 1.39, 1.51, 3.21; C3-N8 3.37, 1.90, 1.42